Calculated reactions and barriers (electronic energies, gas phase; reactants and products apart; closed-shell steps only)

CC=[C:1]=C1C[NH:2]1.NCS[C:3](F)=[O:4]>>C/C=[C:1](\C1=[N:2]C1)[C:3](F)(SCN)[OH:4]
broken N2–H5; formed C1–C3, H5–O4
barrier 99 ± 4 kJ/mol, reaction energy -81 ± 4 kJ/mol

C=C(F)[C:1](ON)([Cl:2])[CH2:3]C>>C=C(F)/[C:1](ON)=[CH:3]/C.[ClH:2]
broken C1–Cl2, C3–H4; formed Cl2–H4
barrier 155 ± 3 kJ/mol, reaction energy +74 ± 3 kJ/mol

CC[C:2](Cl)(C(F)=[CH2:1])[O:3][NH2:4]>>CC/[C:2](Cl)=C(\F)[CH3:1].[O:3]=[NH:4]
broken C2–O3, N4–H5; formed C1–H5
barrier 196 ± 3 kJ/mol, reaction energy +104 ± 3 kJ/mol

CCC(Cl)(ON)[C:2](=[CH2:1])[F:3]>>CCC(Cl)(ON)[C:2]#[CH:1].[FH:3]
broken C1–H4, C2–F3; formed F3–H4
barrier 315 ± 3 kJ/mol, reaction energy +118 ± 3 kJ/mol

CC1=C(Cl)[O:1][N:2]=[CH:3][CH2:4]1>>CC(C(Cl)=[O:1])=[CH2:4].[N:2]#[CH:3]
broken O1–N2, C3–C4
barrier 63 ± 2 kJ/mol, reaction energy -110 ± 2 kJ/mol

CC1=C(Cl)[O:1][N:2]=C[CH2:3]1>>C/C(C(Cl)=[O:1])=[CH:3]/C=[NH:2]
broken O1–N2, C3–H4; formed N2–H4
barrier 241 ± 2 kJ/mol, reaction energy -135 ± 2 kJ/mol

C[CH:1](C#CC(N)=[O:3])[SiH3:2]>>C[CH:1]=C=C=C(N)[O:3][SiH3:2]
broken C1–Si2; formed Si2–O3
barrier 173 ± 2 kJ/mol, reaction energy +24 ± 2 kJ/mol

CC([SiH3])C#CC([NH2:1])=[O:2]>>CC([SiH3])C#CC(=[NH:1])[OH:2]
broken N1–H3; formed O2–H3
barrier 193 ± 2 kJ/mol, reaction energy +46 ± 2 kJ/mol

C[CH:1]([SiH3])C#CC(N)=[O:2]>>C[C:1]([SiH3])=C=C=C(N)[OH:2]
broken C1–H3; formed O2–H3
barrier 213 ± 2 kJ/mol, reaction energy +97 ± 2 kJ/mol

CC([SiH3:1])[C:2]#CC(N)=[O:3]>>CC1[SiH2:1][O:3]C(N)=C=[CH:2]1
broken Si1–H4; formed Si1–O3, C2–H4
barrier 242 ± 3 kJ/mol, reaction energy -33 ± 2 kJ/mol

NC(C#[C:2]C([SiH3])[CH3:1])=[O:3]>>NC(=C=[C:2]1C([SiH3])[CH2:1]1)[OH:3]
broken C1–H4; formed C1–C2, O3–H4
barrier 286 ± 2 kJ/mol, reaction energy +169 ± 2 kJ/mol

CC([SiH3])C#[C:1][C:2](=O)[NH2:3]>>CC([SiH3])C#[CH:1].O=[C:2]=[NH:3]
broken C1–C2, N3–H4; formed C1–H4
barrier 293 ± 2 kJ/mol, reaction energy +67 ± 2 kJ/mol

O=C(O)C([S:3][CH2:2][NH2:1])=[O:4]>>O=C(O)C(=[S:3])[OH:4].[NH:1]=[CH2:2]
broken N1–H5, C2–S3; formed O4–H5
barrier 115 ± 2 kJ/mol, reaction energy +127 ± 2 kJ/mol

O=C(O)[C:4](=O)[S:3][CH2:2][NH2:1]>>O=C(O)[C:4](=O)[NH2:1].[CH2:2]=[S:3]
broken N1–C2, S3–C4; formed N1–C4
barrier 160 ± 2 kJ/mol, reaction energy +42 ± 2 kJ/mol

O=C(SC[NH2:1])[C:2](O)=[O:3]>>O=C1SC[NH:1][C:2]1(O)[OH:3]
broken N1–H4; formed N1–C2, O3–H4
barrier 188 ± 2 kJ/mol, reaction energy +4 ± 2 kJ/mol

O=C(O)[C:2](SC[NH2:1])=[O:3]>>O=C(O)[C:2]1([OH:3])SC[NH:1]1
broken N1–H4; formed N1–C2, O3–H4
barrier 225 ± 3 kJ/mol, reaction energy +54 ± 2 kJ/mol

C1CC[BH:3]C1.CCC(N)[N:1]=[O:2]>>CCC(N)[NH:1][O:2][B:3]1CCCC1
broken B3–H4; formed N1–H4, O2–B3
barrier 71 ± 3 kJ/mol, reaction energy -266 ± 3 kJ/mol

CC(O[NH2:3])(C(F)F)[N:2]=[CH2:1]>>CC1(C(F)F)O[NH:3][CH2:1][NH:2]1
broken N3–H4; formed C1–N3, N2–H4
barrier 204 ± 3 kJ/mol, reaction energy -59 ± 3 kJ/mol

C=N[C:1](C(F)F)([CH3:2])[O:3]N>>C=N[C:1](C(F)F)=[CH2:2].N[OH:3]
broken C1–O3, C2–H4; formed O3–H4
barrier 261 ± 3 kJ/mol, reaction energy +81 ± 3 kJ/mol

O=[C:1]1C(Cl)=N[NH:2]1>>O=[C:1]=C(Cl)N=[NH:2]
broken C1–N2
barrier 95 ± 2 kJ/mol, reaction energy +31 ± 2 kJ/mol

O=[C:1]1[NH:2][N:3]=[C:4]1Cl>>Cl[C:4]#[N:3].O=[C:1]=[NH:2]
broken C1–C4, N2–N3
barrier 152 ± 9 kJ/mol, reaction energy -135 ± 2 kJ/mol

ClC1=N[NH:2]C1=[O:1]>>ClC1=N[N:2]=C1[OH:1]
broken N2–H3; formed O1–H3
barrier 316 ± 2 kJ/mol, reaction energy +108 ± 2 kJ/mol

CCO/C=C(/[OH:1])[NH:2]C>>CCO/C=C(/[O-:1])[NH2+:2]C
broken O1–H3; formed N2–H3
barrier 152 ± 2 kJ/mol, reaction energy +68 ± 2 kJ/mol

CCO/[CH:1]=C(\NC)[OH:2]>>CCO[CH2:1]C(NC)=[O:2]
broken O2–H3; formed C1–H3
barrier 175 ± 2 kJ/mol, reaction energy -121 ± 2 kJ/mol

CN/[C:4](O)=C\[O:3][CH2:2][CH3:1]>>CN[CH:4](O)C=[O:3].[CH2:1]=[CH2:2]
broken C1–H5, C2–O3; formed C4–H5
barrier 214 ± 2 kJ/mol, reaction energy +39 ± 2 kJ/mol

CCO/C=[C:1](/[OH:2])[NH:3]C>>CCOC=[C:1]=[N:3]C.[OH2:2]
broken C1–O2, N3–H4; formed O2–H4
barrier 279 ± 2 kJ/mol, reaction energy +100 ± 2 kJ/mol

CC(C)[C@H:1]([OH:2])[C@@H:3](C)CO>>CC(C)/[CH:1]=[C:3](/C)CO.[OH2:2]
broken C1–O2, C3–H4; formed O2–H4
barrier 307 ± 2 kJ/mol, reaction energy +61 ± 2 kJ/mol

C[C@@H](CO)[C@H:2]([CH:1](C)C)[OH:3]>>CC(CO)[CH:2]=[C:1](C)C.[OH2:3]
broken C1–H4, C2–O3; formed O3–H4
barrier 312 ± 2 kJ/mol, reaction energy +46 ± 2 kJ/mol

CC(C)[C@H](O)[C@@H:1](C)[CH2:2][OH:3]>>CC(C)C(O)[C:1](C)=[CH2:2].[OH2:3]
broken C1–H4, C2–O3; formed O3–H4
barrier 318 ± 2 kJ/mol, reaction energy +43 ± 2 kJ/mol

CC(C)[C@H:1]([OH:2])[C@@H:3](C)CO>>CC(C)[CH:1]=[O:2].C[CH2:3]CO
broken C1–C3, O2–H4; formed C3–H4
barrier 370 ± 2 kJ/mol, reaction energy +63 ± 2 kJ/mol

C[C@@H](CO)[C@H:2]([CH:1](C)C)[OH:3]>>CC(CO)[CH:2]=[O:3].C[CH2:1]C
broken C1–C2, O3–H4; formed C1–H4
barrier 382 ± 2 kJ/mol, reaction energy +56 ± 2 kJ/mol

CC/[CH:1]=C(\OC(F)=S)[CH2:2][CH2:3][OH:4]>>CC[CH2:1]C(OC(F)=S)=[CH2:2].[CH2:3]=[O:4]
broken C2–C3, O4–H5; formed C1–H5
barrier 202 ± 3 kJ/mol, reaction energy +90 ± 3 kJ/mol

CC/[CH:1]=[C:2](/CC[OH:3])OC(F)=S>>CC[C@@H:1]1[C@@H:2](OC(F)=S)CC[O:3]1
broken O3–H4; formed C1–O3, C2–H4
barrier 350 ± 3 kJ/mol, reaction energy -29 ± 3 kJ/mol

CC[C:1](C)=C=[C:2](C#CO)[N:3]=[NH:4]>>CC[CH:1](C)C#[C:2]C#CO.[N:3]#[N:4]
broken C2–N3, N4–H5; formed C1–H5
barrier 52 ± 3 kJ/mol, reaction energy -232 ± 3 kJ/mol

CCC(C)=C=[C:1](C#[C:2]O)[N:3]=[NH:4]>>CCC(C)=C=[C:1]=C=[CH:2]O.[N:3]#[N:4]
broken C1–N3, N4–H5; formed C2–H5
barrier 53 ± 3 kJ/mol, reaction energy -248 ± 3 kJ/mol

CCC(C)=[C:1]=C(C#CO)N=[NH:2]>>CC/C(C)=[CH:1]\[C-](C#CO)[N+]#[N:2]
broken N2–H3; formed C1–H3
barrier 133 ± 4 kJ/mol, reaction energy -85 ± 3 kJ/mol